Calculated start, saddle point and product (gas phase, no zero-point energy; from a machine-learned potential, ±0.8 kcal/mol)

C/C=C\COC(C)(C=N)OC → C/C=C\CO/C(C)=C\N.C=O (loss of formaldehyde)

Start (Å)
C 1.128 -3.044 -1.570
C -0.222 -2.504 -1.220
C -0.582 -1.222 -1.097
C 0.312 -0.041 -1.320
O 0.689 0.646 -0.125
C -0.287 1.384 0.541
C -1.179 2.217 -0.364
C 0.434 2.321 1.496
N 1.635 2.691 1.324
O -1.171 0.569 1.288
C -0.519 -0.327 2.175
H 1.087 -3.604 -2.505
H 1.882 -2.268 -1.672
H 1.466 -3.737 -0.799
H -0.988 -3.251 -1.044
H -1.603 -1.002 -0.809
H 1.257 -0.342 -1.759
H -0.161 0.658 -2.013
H -1.766 2.903 0.245
H -1.870 1.581 -0.911
H -0.568 2.792 -1.056
H -0.208 2.672 2.309
H 1.903 3.348 2.054
H -1.300 -0.792 2.766
H 0.172 0.197 2.841
H 0.034 -1.089 1.626

Saddle point (Å), 49.5 kcal/mol above the start
C 1.303 -2.880 -1.625
C -0.047 -2.414 -1.180
C -0.495 -1.158 -1.092
C 0.285 0.063 -1.459
O 0.697 0.832 -0.317
C -0.190 1.651 0.276
C -1.321 2.226 -0.508
C 0.263 2.281 1.445
N 1.190 1.631 2.154
O -1.226 0.434 1.374
C -0.470 -0.293 2.151
H 1.220 -3.490 -2.525
H 1.990 -2.063 -1.829
H 1.751 -3.509 -0.856
H -0.736 -3.201 -0.892
H -1.495 -0.990 -0.715
H 1.218 -0.192 -1.951
H -0.288 0.695 -2.138
H -1.860 2.935 0.113
H -2.015 1.445 -0.811
H -0.950 2.742 -1.395
H -0.374 3.045 1.873
H 1.263 2.027 3.089
H -0.797 -0.380 3.189
H 0.658 0.494 2.320
H -0.003 -1.180 1.713

Product (Å), 8.2 kcal/mol from the start
C 1.243 -2.985 -1.585
C -0.020 -2.382 -1.056
C -0.344 -1.086 -0.992
C 0.507 0.053 -1.453
O 0.965 0.869 -0.370
C 0.055 1.708 0.238
C -1.099 2.245 -0.538
C 0.335 2.066 1.499
N 1.479 1.644 2.186
O -2.591 -0.276 1.447
C -1.568 -0.161 2.077
H 1.037 -3.577 -2.479
H 1.995 -2.242 -1.839
H 1.674 -3.663 -0.849
H -0.755 -3.090 -0.689
H -1.309 -0.826 -0.570
H 1.415 -0.293 -1.936
H -0.039 0.667 -2.172
H -1.635 2.962 0.079
H -1.804 1.463 -0.826
H -0.767 2.756 -1.444
H -0.287 2.794 1.998
H 1.330 1.475 3.167
H -1.528 0.427 3.007
H 1.925 0.857 1.738
H -0.634 -0.648 1.763

Changing bonds at start, saddle and product (Å; atoms numbered as listed): C6-O10 1.42, 1.94, 3.52; C11-H25 1.09, 1.39, 3.65; N9-H25 3.26, 1.27, 1.01